Isomers by computed energy, kcal/mol (electronic energies, gas phase; best shapes found)

CCC#C/C(C)=C\N < CCC=C=C(C)C=N < C/C(=C/N)C1=CC1C < CCC1=[C-]C(C)=C[NH2+]1
0.0, 1.2 ± 0.6, 19.7 ± 0.6, 45.2 ± 0.6

C=C1O/C(=C\N=O)SN1C < C=C1OC(=C=NO)SN1C < CN1S[C@@]23C=NOC[C@@]12O3 < C#CN(C)S/C(O)=C/N=O < [CH2-][N+]1=C(C)O/C(=C\N=O)S1 < C=C([O-])N(C)[S+]=C=CN=O
0.0, 11.0 ± 0.7, 19.6 ± 0.7, 26.5 ± 0.7, 34.5 ± 0.7, 58.1 ± 2.1

CC/N=C(\C=N)CC < CCC(/C=N/C)=N/C < C=N/C(=C\NC)CC < CCC1=NCC1NC
0.0, 4.9 ± 0.6, 10.5 ± 0.6, 13.3 ± 0.6

OC1=NS1 < ON=C=S < S=C1NO1 < O=NC=S
0.0, 8.2 ± 0.3, 21.4 ± 0.3, 28.8 ± 2.0